FC(F)(F)c1ccc(C2CS2)cc1 with 6 partners: lowest computed barriers found (gas phase, no zero-point energy; relative to separate molecules; ±1.1 kcal/mol)

barrier and reaction energy in kcal/mol
methylborane → CB[C@]1(C(F)(F)F)C=CC([C@H]2CS2)=CC1   20   -1
hydrogen bromide → FC(F)(F)C1=CC[C@](Br)([C@H]2CS2)C=C1   41   12
imidazole → FC(F)(F)C1=C[C@H]2C([C@H]3CS3)=C[C@@H]1[C@@H]1N=CN[C@@H]12   42   14
furan → FC(F)(F)[C@@]12C=C[C@@]([C@H]3CS3)(C=C1)[C@@H]1C=CO[C@@H]12   43   14
hydrogen chloride → FC(F)(F)[C@@H]1C=C[C@](Cl)([C@H]2CS2)C=C1   44   17
hydrogen cyanide → FC(F)(F)[C@@]12C=C[C@@]([C@H]3CS3)(C=C1)N=C2   45   22